Lowest calculated barriers found (gas phase, electronic energies; products apart; closed-shell steps only; ±3 kJ/mol)

From COS(=O)(=O)OCB(O)O
  COS1(=O)(O)OCB(O)O1   ΔE = 191 kJ/mol   barrier 198 kJ/mol
  COS1(=O)(O)OC1B(O)O   ΔE = 274 kJ/mol   barrier 330 kJ/mol
  O=S1(O)(OCB(O)O)CO1   ΔE = 264 kJ/mol   barrier 349 kJ/mol
From COS(=O)(=O)OCc1ccc([N+](=O)[O-])cc1
  COS(=O)(=O)OCc1ccc(ON=O)cc1   ΔE = 8 kJ/mol   barrier 274 kJ/mol  ([1,2] shift of a group)
From COS(=O)(=O)OCN(C)C
  CN(C)C=O.CO[SH](=O)=O   ΔE = 31 kJ/mol   barrier 333 kJ/mol